Easiest calculated reactions found for N#C/C=C\O, by partner (electronic energies, gas phase; reactants and products apart; closed-shell steps only; ±0.6 kcal/mol)

- hydroxylamine → N#CCC(O)ON (barrier 14.4 kcal/mol, reaction energy -19.0 kcal/mol)
- formonitrile oxide → N#C[C@H]1C=NO[C@H]1O (barrier 15.5 kcal/mol, reaction energy -39.4 kcal/mol)
- diazomethane → N#C[C@H]1N=NC[C@H]1O (barrier 16.3 kcal/mol, reaction energy -25.8 kcal/mol)
- pyrrole → N#C[C@H](C=O)[C@@H]1C=CNC1 (barrier 32.7 kcal/mol, reaction energy 0.0 kcal/mol)
- 1,3-butadiene → C=CCCC(C#N)C=O (barrier 35.3 kcal/mol, reaction energy -22.6 kcal/mol)
- hydrogen fluoride → N#CCC(O)F (barrier 40.9 kcal/mol, reaction energy -13.7 kcal/mol)
- ethanol → CCOC(O)CC#N (barrier 42.3 kcal/mol, reaction energy -17.6 kcal/mol)
- silane → N#C/C=C\O[SiH3].[H][H] (barrier 43.5 kcal/mol, reaction energy -11.9 kcal/mol)
- hydrogen sulfide → N#CCC(O)S (barrier 47.6 kcal/mol, reaction energy -14.9 kcal/mol)
- methyl vinyl ether → CO[C@H]1CN=C=C[C@@H]1O (barrier 49.9 kcal/mol, reaction energy 27.0 kcal/mol)
- trimethylphosphine → C.CP(C)O/C=C\C#N (barrier 61.4 kcal/mol, reaction energy -8.6 kcal/mol)
- trimethylamine → CN(C)CC(O)CC#N (barrier 86.6 kcal/mol, reaction energy -21.7 kcal/mol)